Loss of water, calculated barrier (gas phase, no zero-point energy; closed-shell steps only)

(barrier; kcal/mol)
- C=NCNC(O)C(C)=N → C=NC/N=C/C(C)=N.O: 59.5 ± 0.6
- C=C([O-])CO → O.[O-]C1=CC1: 67.6 ± 0.2
- NCCC1(O)C[SiH2]1 → NC/C=C1\C[SiH2]1.O: 77.6 ± 0.5
- N[C@@H]1CCOC[C@@]1(O)S → NC1CCOC=C1S.O: 80.8 ± 0.6
- CB[C@@H](C)[C@](C)(O)CCC → CB/C(C)=C(/C)CCC.O: 57.0 ± 0.7
- CCC(C)(O)PF → CC/C(C)=P\F.O: 55.1 ± 0.5
- CN[C@@H](O)C[C@H](C)OC → C/N=C\CC(C)OC.O: 54.4 ± 0.6
- C=C/C(O)=C/CNO → C=C/C(O)=C/C=N.O: 58.3 ± 0.6
- CCN(CC)CC(O)Cl → CCN(/C=C/Cl)CC.O: 81.1 ± 0.6
- CSCC(Cl)CCO → C=CC(Cl)CSC.O: 71.2 ± 0.6
- NCCC1(O)C[SiH2]1 → NC/C=C1/C[SiH2]1.O: 75.0 ± 0.5
- NNCC(/C=C/O)=N\O → C#C/C(CNN)=N/O.O: 85.2 ± 0.6
- C#CC(=O)C(=O)/C=C\CO → C#CC(=O)C(=O)C=C=C.O: 72.4 ± 0.4
- CCCC(C)(Cl)SC(O)O → CCCC(C)(Cl)SC=O.O: 41.4 ± 0.7
- O=C1O[C@@H](CS)C[C@H]1O → O.O=C1C=CC(CS)O1: 72.0 ± 0.6